Calculated reactions (electronic energies, gas phase; closed-shell steps only; from a machine-learned potential, ±0.6 kcal/mol)

Start: C=C1SC=C(O)[Si]1(C)Cl

| product | barrier (kcal/mol) | kind |
|---|---|---|
| C=C1SCC(=O)[Si]1(C)Cl | 67 | [1,3] hydrogen shift |
| C=C([S+]1[C-]=C1)[Si](C)(O)Cl | 68 |  |
| C[C@@]12S[C@@H]1C(=O)[Si@@]2(C)Cl | 78 |  |